Retro-[2+2] cycloaddition, calculated barrier and reaction energy (electronic energies, gas phase; products apart; closed-shell steps only)

barrier, reaction energy in kcal/mol
CC1CSS1>>C=S.CC=S  57 ± 2  32 ± 1
C=C1COC1=O>>C=C=C.O=C=O  51 ± 1  -5 ± 1
NC1NCO1>>C=N.NC=O  36 ± 1  -9 ± 1
C[C@@H]1C[C@@](C)(NCN)N1P>>C/C(=N/P)NCN.C=CC  65 ± 2  7 ± 1
C[C@@H]1C(C)(C)O[C@@]1(C)N>>CC(N)=O.CC=C(C)C  56 ± 1  -3 ± 1
C=C1COC1=O>>C=C=C=O.C=O  63 ± 1  50 ± 1
NC(=S)[C@@H]1CC[C@@H]1O>>C=C.NC(=S)/C=C\O  71 ± 2  12 ± 1
C[C@@H]1C[C@](Cl)(OC#N)O1>>C=CC.N#COC(=O)Cl  49 ± 1  8 ± 1
O[C@@]12CCC[C@@H]1CO2>>C=O.OC1=CCCC1  58 ± 1  20 ± 1
CC#CC1=NC(C)N1CC>>C/C=N/CC.CC#CC#N  55 ± 2  -2 ± 1
C[C@@H]1C[C@H]2CCO[C@H]21>>C1=COCC1.C=CC  67 ± 2  22 ± 1
N[C@@H]1C[C@@H](N)C1(N)Cl>>C=CN.N/C=C(\N)Cl  72 ± 2  22 ± 1